Isomers by computed energy, kcal/mol (gas phase, no zero-point energy; best shapes found; machine-learned potential, ±0.6 kcal/mol)

| isomer | energy |
|---|---|
| N=C1CCC(N)=NC1 | 0 |
| N=C1CCC(N)=CN1 | 2 |
| N=C1CCC(=N)C1N | 8 |
| N=C1CC=C(N)C1N | 8 |
| N=C1CC[C@@]2(N)N[C@@H]12 | 22 |
| N#CCCC1(N)CN1 | 23 |